Calculated relative energies of isomers, kcal/mol (electronic energies, gas phase; best shapes found; ±0.8 kcal/mol)

Cc1cccc(OC(F)(F)F)c1  0
C=C1C=CCC(OC(F)(F)F)=C1  26
FC(F)(F)OC1=C[C@H]2C[C@H]2C=C1  38
CC1=C=C(OC(F)(F)F)CC=C1  72
CC1=C=CC=C(OC(F)(F)F)C1  75

CC1=NC(=O)NCO1  0
C=C(N=C=O)OCN  20
NCOC1=NC(=O)C1  27

CC1(C)OC(NO)=NN=C1S  0
CC1(C)OC=NN=C1SNO  12
CC(C)(O)C(=S)/N=N\C=N/O  20
CC1(C)OC(NO)N=NC1=S  23
CC(C)(O)C(=S)/N=N\C=N\O  24
C=C(C)C(=S)/N=N\C(O)NO  33

OCCCc1cccc(Br)c1  0
BrC1=C[C@H]2CCCO[C@@H]2C=C1  22
BrC1=CC=CC2(CCCO2)C1  23
BrC1=CC2(CC=C1)CCCO2  24

C[C@H]1OC[C@@H](C=O)O1  0
CC(O)O/C=C/C=O  0
CC(O)OCC=C=O  7
CC1OC/C(=C\O)O1  8
C=COCC(O)C=O  13
C=COC(C=O)CO  19

BOC(COC)SC  0
[BH3-]O/C(COC)=[S+]\C  27
[BH3-][O+](C)C(=S)COC  53